Calculated relative energies of isomers, kcal/mol (gas phase, no zero-point energy; best shapes found; from a machine-learned potential, ±0.6 kcal/mol)

CC/N=C(\C)C(=O)Br  0.0
C/C=N\C(O)=C(/C)Br  10.5
CCN1C(=O)C1(C)Br  21.0

OB(O)/C=C/CF  0.0
OB(O)C/C=C/F  2.0
C=CC(F)B(O)O  4.7
OB1OC1CCF  32.0

CC(=O)Nc1ccnc(O)c1  0.0
CC(=O)/N=C1\C=CN=C(O)C1  28.7
CC(=O)/N=C1\C=C(O)N=CC1  34.5

COC(=O)/C=C/B(O)O  0.0
COC(=O)CC1OB1O  31.7
COC(O)=C=CB(O)O  38.7
CO/C(O)=C/C1OB1O  54.2

C=NC(C)(Br)CC  0.0
C/N=C(/C)CCBr  3.2
C=C(CCBr)NC  4.8

Oc1ccccn1  0.0
O=c1cccc[nH]1  0.6
O=C1CC=CC=N1  24.8
OC1=NC=C=CC1  73.5

CC(=O)N/C=C/B(O)O  0.0
CC(=O)/N=C\CB(O)O  2.9
CC(=O)/N=C/CB(O)O  4.7
C/C(O)=N\C=C\B(O)O  14.4
C=C(O)N/C=C/B(O)O  22.3

CCC1=C(C=O)NCC1  0.0
C/C=C1\CCN\C1=C/O  11.0
C/C=C1\CC[NH2+]\C1=C/[O-]  28.1
C[C@H]1C2=C(NCC2)[C@@H]1O  34.0
C[C@@H]1[C@@H](O)[C@@]12[C]NCC2  45.3

CC(C)=C(S)CC=O  0.0
CC1OC(C)(C)C1=S  8.0
CC1(C)O[C@H]2C[C@]21S  26.5
CC(C)OC1CC1=S  35.4
CC(C)(O)C1(S)C=C1  38.5

CS(=O)(=O)OCCN  0.0
CS1(=O)(O)NCCO1  40.3
CS1(=O)(O)OCC1N  44.6
C=S(=O)(O)OCCN  48.8
CS1(=O)(O)OC1CN  58.1